Calculated start, saddle point and product (electronic energies, gas phase; ±0.5 kcal/mol)

C=N[C@@]1(C)OC[C@H]1C → C=CCO/C(C)=N\C

Start (Å)
C -0.9 -0.3 -2.2
N -0.2 0.5 -1.5
C -0.4 0.4 -0.0
C -1.0 1.8 0.5
O -1.3 -0.7 0.4
C -0.2 -1.2 1.3
C 0.8 -0.1 0.8
C 1.9 -0.7 -0.0
H -0.8 -0.2 -3.3
H -1.7 -1.0 -1.8
H -0.3 2.6 0.2
H -1.1 1.7 1.5
H -1.9 1.9 0.0
H -0.5 -1.1 2.3
H 0.0 -2.2 1.0
H 1.1 0.6 1.5
H 2.6 -1.2 0.6
H 1.6 -1.4 -0.8
H 2.5 0.1 -0.6

Saddle point (Å), 45 kcal/mol above the start
C -0.1 -0.5 -2.0
N -0.4 0.6 -1.4
C -0.7 0.6 -0.1
C -1.2 1.8 0.6
O -1.3 -0.6 0.4
C -0.2 -0.9 1.4
C 0.9 -0.2 0.8
C 1.7 -0.9 -0.2
H 0.2 -0.4 -3.1
H -0.7 -1.4 -1.8
H -0.7 2.7 0.2
H -1.0 1.7 1.7
H -2.3 1.9 0.4
H -0.5 -0.5 2.4
H -0.1 -2.0 1.5
H 1.3 0.7 1.2
H 1.7 -1.9 -0.1
H 1.0 -0.8 -1.3
H 2.7 -0.4 -0.5

Product (Å), 0 kcal/mol from the start
C -0.9 -0.2 -2.7
N -1.1 0.9 -1.8
C -0.9 0.7 -0.6
C -1.1 1.7 0.5
O -0.5 -0.6 -0.2
C 0.0 -0.8 1.1
C 1.5 -0.5 1.2
C 2.4 -1.3 1.6
H -1.0 0.2 -3.7
H -1.7 -0.9 -2.6
H -1.4 2.6 -0.0
H -0.1 1.9 1.0
H -1.8 1.4 1.2
H -0.5 -0.2 1.9
H -0.1 -1.9 1.3
H 1.8 0.5 0.9
H 2.2 -2.3 1.9
H 0.1 -0.6 -2.6
H 3.5 -1.1 1.6

Bond lengths, start to saddle to product (Å; atoms in order): C3–C7 1.55, 2.03, 3.16; C8–H18 1.09, 1.35, 4.86; C1–H18 3.10, 1.37, 1.09


SCO/C=N/S → C=S.O=CNS

Start (Å)
S 2.1 -1.0 0.1
C 1.3 0.3 -0.8
O 0.6 1.3 0.0
C -0.6 0.9 0.5
N -1.1 -0.2 0.2
S -2.6 -0.6 0.9
H 1.0 -1.7 0.3
H 2.1 0.9 -1.3
H 0.6 -0.1 -1.5
H -1.0 1.7 1.1
H -2.7 -1.7 0.3

Saddle point (Å), 20 kcal/mol above the start
S 1.9 -1.2 0.4
C 1.3 -0.5 -1.1
O 0.5 0.9 -0.9
C -0.4 1.0 -0.0
N -0.7 0.0 0.8
S -1.8 0.3 2.1
H 0.0 -0.8 0.9
H 2.0 -0.2 -1.8
H 0.5 -1.1 -1.6
H -0.9 2.0 0.1
H -2.8 -0.4 1.6

Product (Å), 1 kcal/mol from the start
S 1.8 -1.8 0.2
C 2.0 -1.0 -1.2
O -0.3 1.2 -1.2
C -1.0 1.2 -0.2
N -0.8 0.3 0.9
S -1.7 0.4 2.3
H -0.1 -0.3 0.8
H 2.8 -1.3 -1.9
H 1.4 -0.2 -1.5
H -1.8 1.9 0.0
H -2.7 -0.5 2.0

Bond lengths, start to saddle to product (Å; atoms in order): S1–H7 1.34, 1.99, 2.42; C2–O3 1.43, 1.64, 3.24; N5–H7 2.55, 1.07, 1.02